[1,6] hydrogen shift: 5 computed examples (electronic energies, gas phase; closed-shell steps only; machine-learned potential)

(barrier, reaction energy; kcal/mol)
CC(=N)C(C)(O)/C(F)=C(/O)S>>CC(=[NH2+])C(C)(O)/C(F)=C(/O)[S-]  10 ± 1  +1 ± 1
CC=C=C(CC)/N=C(/F)NS>>C\C=C/C(CC)=N\C(F)=[NH+]/[S-]  11 ± 1  -9 ± 1
C=C=C(N)C(C)(Cl)/N=C\O>>C=CC(=[NH2+])C(C)(Cl)/N=C\[O-]  18 ± 1  +2 ± 1
C/C(O)=[O+]/CCO>>CC(=O)OCC[OH2+]  25 ± 1  +21 ± 1
C=C1N=C=C(C)C1=C>>C=C1[C]N=C(C)C1=C  66 ± 2  +2 ± 2